Calculated reactions, lowest barriers found (gas phase, no zero-point energy; reactants and products apart; closed-shell steps only; ±0.6 kcal/mol)

O=CCBr.[SiH4]

| product | barrier (kcal/mol) | reaction energy (kcal/mol) | kind |
|---|---|---|---|
| [SiH3]OCCBr | 35.3 | -43.4 | addition |
| OCC[Br+][SiH2-] | 55.8 | +17.9 |  |
| O=CC([SiH3])Br.[H][H] | 73.2 | +4.5 |  |

CC(=O)C#N.CN(C)C

| product | barrier (kcal/mol) | reaction energy (kcal/mol) | kind |
|---|---|---|---|
| COC(C)(C#N)N(C)C | 57.1 | -8.2 |  |
| CC([O-])=C=[NH+]CN(C)C | 70.8 | +21.3 | addition |
| C.CN(C)CC(=O)C#N | 86.8 | -1.5 |  |

CN(C)C.COCC=O

| product | barrier (kcal/mol) | reaction energy (kcal/mol) | kind |
|---|---|---|---|
| COCC(OC)N(C)C | 57.4 | -8.4 |  |
| COCC(O)CN(C)C | 78.4 | -19.4 | addition |
| CN(C)CC=O.COC | 90.3 | +0.1 |  |

CC(=O)CF.CN(C)C

| product | barrier (kcal/mol) | reaction energy (kcal/mol) | kind |
|---|---|---|---|
| C[C@@H]([O-])[C@H](F)[N+](C)(C)C | 61.1 | +32.0 | addition |
| COC(C)(CF)N(C)C | 63.0 | -2.3 |  |
| CN(C)CC(C)(O)CF | 73.9 | -15.6 | addition |